Isomers, calculated energies in eV (gas phase, electronic energies; best shapes found; from a machine-learned potential)

C=C(C#CC)CC  0.00
C=CC(C)C#CC  0.18 ± 0.01
CC#CC1CCC1  0.33 ± 0.01

ClC1CCCNN1  0.00
ClCC1CCNN1  0.12 ± 0.02
C=NNC(C)CCl  0.37 ± 0.02
Cl[CH-]C1CCN[NH2+]1  2.79 ± 0.02

CC/C=C/c1ccc(C#N)cc1  0.00
C=C(CC)c1ccc(C#N)cc1  0.05 ± 0.04
N#Cc1ccc(C2CCC2)cc1  0.32 ± 0.04
C=CC[C@H]1[C@@H]2C=C(C#N)C=C[C@@H]21  1.71 ± 0.04

CO[C@@]1(S)CCO[C@H]1S  0.00
CCOC(S)C(=S)OC  0.04 ± 0.03
CCO[C@@H]1S[C@]1(S)OC  0.63 ± 0.03
CCO/C(S)=C(/S)OC  0.77 ± 0.03